Calculated relative energies of isomers, kJ/mol (gas phase, electronic energies; best shapes found; from a machine-learned potential, ±2 kJ/mol)

isomer,energy
C=C1C(O)NP1Br,0
NP1CC1(Br)C=O,32
O[C@@H]1NP2C[C@@]12Br,97